Lowest calculated barriers found (gas phase, electronic energies; reactants and products apart; closed-shell steps only; ±0.8 kcal/mol)

reaction, barrier, reaction energy (kcal/mol)
C=CCCC(=O)OC(C)=O.[SiH4]>>C=CCCC(=O)OC(C)O[SiH3]  41.9  -37.6
CC(=O)OC(=O)CCC#N.[SiH4]>>CC(O[SiH3])OC(=O)CCC#N  38.5  -36.0
CC(=O)OC(=O)CCC#N.[SiH4]>>CC=O.N#CCCC(=O)O[SiH3]  40.9  -25.0
CC(=O)OC(=O)CCC#N.[SiH4]>>CC(=O)O[SiH3].N#CCCC=O  45.4  -25.4
CC(=O)OC(=O)CN(C)C.[SiH4]>>CC(=O)O[SiH3].CN(C)CC=O  42.6  -23.0
CC(=O)OC(=O)CN(C)C.[SiH4]>>CC(=O)OC(CN(C)C)O[SiH3]  44.4  -34.8
CC(=O)OC(=O)CN(C)C.[SiH4]>>CC=O.CN(C)CC(=O)O[SiH3]  45.7  -22.6
CC(=O)OC(C)=O.CN(C)C>>CC(=O)N(C)C.COC(C)=O  63.4  -10.2
CC(=O)OC(C)=O.CN(C)C>>COC(C)(OC(C)=O)N(C)C  63.7  0.1